Ring closure (ring of 4): 12 computed examples (electronic energies, gas phase; closed-shell steps only; machine-learned potential, ±0.6 kcal/mol)

(reaction energy; kcal/mol)
- C=C(O)/N=C(/C)C=N → CC1(C=N)CC(O)=N1: -3
- C/C(F)=C/C(=N)C(=O)F → CC1(F)C=C(C(=O)F)N1: +15
- CC(=C=O)/C=C\Br → CC1=CC(Br)C1=O: -3
- N=C=C/N=C\N → N=C1C=NC1N: +3
- C=NC(=C)OC(=N)C=S → N=C(C=S)OC1=NCC1: -3
- C=CC(=S)C(F)(F)Cl → FC(F)(Cl)C1=CCS1: +2
- C=C/C(=C/CN)OC → COC1=CCC1CN: +4
- C=C(/C(O)=C/C)C(N)CO → C[C@@H]1CC([C@@H](N)CO)=C1O: +7
- C#CC(=C=CC)N(C)N → C/C=C1/C=C=C1N(C)N: +21
- C=C/C(CC)=C(\Cl)OC → CCC1=CCC1(Cl)OC: +5
- C=C(C(O)=S)C(C)O → CC(O)C1=C(O)SC1: +13
- C=C=C1C(=O)CCC1C → C=C1OC2=C1C(C)CC2: +35